Easiest reactions found, calculated (gas phase, no zero-point energy; reactants and products apart; closed-shell steps only; machine-learned potential)

From C[C@H]1[SiH2]CC[SiH2][C@@H]1P
- CC(C=P)[SiH2]CC[SiH3]: barrier 298 ± 2 kJ/mol; energy change 101 ± 2 kJ/mol
- CC[SiH2]C(C)C(=[SiH2])P: barrier 410 ± 2 kJ/mol; energy change 174 ± 2 kJ/mol
- CC[Si@@H]1CC[SiH2][C@@H]1P: barrier 410 ± 9 kJ/mol; energy change -42 ± 2 kJ/mol
- C=C[SiH2]CC[SiH2]CP: barrier 425 ± 2 kJ/mol; energy change 75 ± 2 kJ/mol
- CC[SiH2]C(P)C(C)=[SiH2]: barrier 433 ± 2 kJ/mol; energy change 176 ± 2 kJ/mol
- C[C@H]1[SiH2]C[Si@H](C)[C@@H]1P: barrier 447 ± 9 kJ/mol; energy change -56 ± 2 kJ/mol

---

From ClCC1(Br)CC1
- C=C(CCl)CBr: barrier 230 ± 9 kJ/mol; energy change -37 ± 2 kJ/mol
- ClC1(Br)CCC1: barrier 276 ± 2 kJ/mol; energy change -15 ± 2 kJ/mol
- Br.ClC=C1CC1: barrier 280 ± 2 kJ/mol; energy change 125 ± 2 kJ/mol  (loss of hydrogen bromide)
- C=C(Br)CCCl: barrier 281 ± 2 kJ/mol; energy change -33 ± 2 kJ/mol
- C=CC(Br)CCl: barrier 286 ± 2 kJ/mol; energy change -31 ± 2 kJ/mol
- Br.ClCC1=CC1: barrier 297 ± 2 kJ/mol; energy change 186 ± 2 kJ/mol  (loss of hydrogen bromide)
- CC/C(Br)=C/Cl: barrier 305 ± 9 kJ/mol; energy change -31 ± 2 kJ/mol

---

From C=C=CC(C)(C)C(C)(C)O
- C=CC=C(C)C.CC(C)=O: barrier 182 ± 2 kJ/mol; energy change -27 ± 2 kJ/mol  (loss of acetone)
- CC1=CC(C)(C)C(C)(C)O1: barrier 224 ± 2 kJ/mol; energy change -125 ± 2 kJ/mol
- C=C1CC(C)(C)C(C)(C)O1: barrier 260 ± 2 kJ/mol; energy change -121 ± 2 kJ/mol
- C=CC1OC(C)(C)C1(C)C: barrier 287 ± 2 kJ/mol; energy change -27 ± 2 kJ/mol
- C=C=CC(C)C.CC(C)=O: barrier 354 ± 2 kJ/mol; energy change 41 ± 2 kJ/mol  (loss of acetone)
- C.C=C=CC(C)(C)C(C)=O: barrier 357 ± 2 kJ/mol; energy change 28 ± 2 kJ/mol  (loss of methane)
- C#CC(C)(CC)C(C)(C)O: barrier 446 ± 2 kJ/mol; energy change 3 ± 2 kJ/mol
- CC1(C)C=CCOC1(C)C: barrier 446 ± 2 kJ/mol; energy change -96 ± 2 kJ/mol

---

From FC1=C(S)CC1.O=C/C=N/O
- O/N=C/[C@H](O)[C@]1(F)CCC1=S: barrier 69 ± 3 kJ/mol; energy change -94 ± 3 kJ/mol  (addition)
- O=C[C@H](NO)[C@@]1(F)CCC1=S: barrier 82 ± 4 kJ/mol; energy change -64 ± 3 kJ/mol  (addition)
- O=CCN(O)C1(F)CCC1=S: barrier 119 ± 4 kJ/mol; energy change -67 ± 3 kJ/mol  (addition)